Computed reactions and barriers (gas phase, no zero-point energy; relative to separate molecules; from a machine-learned potential, ±1.8 kJ/mol)

CC(=N)[C:1]#[N:2].[PH3:3] → CC(=N)[C:1](=[NH:2])[PH2:3] (addition): broken P3–H4; formed C1–P3, N2–H4; activation energy 217 kJ/mol; ΔE = -36 kJ/mol

C[C:1](C#N)=[NH:2].[PH3:3] → C[CH:1](C#N)[NH:2][PH2:3] (addition): broken P3–H4; formed C1–H4, N2–P3; activation energy 241 kJ/mol; ΔE = -84 kJ/mol